Loss of hydrogen fluoride, calculated (gas phase, electronic energies; closed-shell steps only; from a machine-learned potential, ±0.6 kcal/mol)

barrier in kcal/mol
C#CCC(C)C(F)=C(C)C → C#CCC(C)=C=C(C)C.F: 72.1
NO[C@@H]1C(=O)C[C@@H]1F → F.NOC1C=CC1=O: 59.0
COC(C)(F)S/C=C\N → CC(=O)SC(C)C=N.F: 65.9
C=CC(C)C(F)=S → C=CC(C)=C=S.F: 62.0
CCC(F)C(C)(C)N → C/C=C\C(C)(C)N.F: 65.5
C#CC(C)(F)CCCl → C#C/C(C)=C\CCl.F: 60.9
C#C[SiH](CF)OC=C → C#C[Si](=C)OC=C.F: 79.0
C/C(F)=C1/C[C@@H](C)[C@@H](O)O1 → C=C=C1C[C@@H](C)[C@@H](O)O1.F: 74.0
C[C@@H]1C[C@H](F)NN1 → CC1CC=NN1.F: 40.9
C#CC(C)(F)CCCl → C#C/C(C)=C/CCl.F: 62.4